Computed barriers for different R in [R]CF with acetylium (gas phase, electronic energies; relative to the pair in contact; lowest routes found; ±2 kJ/mol)

R = methoxycarbonyl: CC#[O+].COC(=O)CF → COC(=O)C/[O+]=C(/C)F

| R | barrier (kJ/mol) | reaction energy (kJ/mol) |
|---|---|---|
| ethyl | 69 | -39 |
| methyl | 94 | -35 |
| chloro | 109 | +1 |
| isopropenyl | 37 | -37 |
| methoxycarbonyl | 115 | -39 |